Calculated reactions, lowest barriers found (gas phase, no zero-point energy; reactants and products apart; closed-shell steps only; from a machine-learned potential)

reaction, barrier, reaction energy (kcal/mol)
C=P.CC(=N)c1ccco1 -> CC(=N)[C@]12C=C[C@H](CP1)O2 | 10.3 ± 0.7 | -17.8 ± 0.7
C=P.CC(=N)c1ccco1 -> C=C(NPC)c1ccco1 | 19.0 ± 0.7 | -28.3 ± 0.7
C=P.CC(=N)c1ccco1 -> CP/N=C(\C)c1ccco1 | 25.9 ± 0.7 | -31.2 ± 0.7
C=P.CC(=N)c1ccco1 -> C=PC1(C(C)=N)C=CCO1 | 36.1 ± 0.7 | -2.3 ± 0.7
C=P.CC(=N)c1ccco1 -> C=PC(C)(N)c1ccco1 | 37.3 ± 0.7 | -15.4 ± 0.7
C=P.CC(=N)C(C)(C)C -> C=C(NPC)C(C)(C)C | 20.1 ± 0.6 | -29.4 ± 0.6
C=P.CC(=N)C(C)(C)C -> C=C(NCP)C(C)(C)C | 28.8 ± 0.6 | -13.0 ± 0.6
C=P.CC(=N)C(C)(C)C -> C=PNC(C)C(C)(C)C | 34.9 ± 2.1 | -28.9 ± 0.6
C=P.CC(=N)C(C)(C)C -> CC(C)(C)C1CCPN1 | 61.5 ± 0.7 | -42.0 ± 0.6
C=P.N=CCC(=O)O -> CPOC(=O)CC=N | 15.7 ± 0.6 | -32.3 ± 0.6
C=P.N=CCC(=O)O -> CPO/C(O)=C\C=N | 27.1 ± 0.6 | -12.9 ± 0.6
C=P.N=CCC(=O)O -> O=C(O)/C=C/NCP | 28.8 ± 0.6 | -22.4 ± 0.6
C=P.N=CCC(=O)O -> CP/N=C/CC(=O)O | 31.6 ± 0.6 | -31.3 ± 0.6
C=P.N=CCC(=O)O -> C=PC(N)CC(=O)O | 37.4 ± 0.6 | -21.0 ± 0.6
C=P.N=CCC(=O)O -> N=C/C=C(/O)OCP | 40.0 ± 0.6 | 9.3 ± 0.6
CC(=N)C1CC1.P -> CC(N)(P)C1CC1 | 39.2 ± 0.6 | -13.6 ± 0.5
CC(=N)C1CC1.P -> CC(NP)C1CC1 | 58.0 ± 0.5 | -17.6 ± 0.5
CC(=N)NC(C)=O.P -> CC(=O)NC(C)(N)P | 35.1 ± 0.7 | -10.7 ± 0.6
CC(=N)NC(C)=O.P -> CC(=N)NC(C)(O)P | 52.2 ± 0.6 | -0.5 ± 0.6
CC(=N)NC(C)=O.P -> CC(=O)NC(C)NP | 64.2 ± 0.6 | -15.5 ± 0.6
CC(=N)NC(C)=O.P -> CC(=N)NC(C)OP | 69.5 ± 0.6 | -3.9 ± 0.6
CC(=N)c1ccc(C)cc1.P -> Cc1ccc(C(C)NP)cc1 | 60.4 ± 0.8 | -15.4 ± 0.8
N=CCc1ccccc1.P -> PNCCc1ccccc1 | 52.2 ± 0.7 | -21.5 ± 0.7
N=CCc1ccccc1.P -> N=CCC1=CCC(P)C=C1 | 58.3 ± 2.1 | 9.7 ± 0.7
N=CCc1ccccc1.P -> N=CC[C@H]1C=CC=C[C@@H]1P | 90.3 ± 0.9 | 10.5 ± 0.7
CC=N.P -> CC(N)P | 36.5 ± 0.4 | -17.4 ± 0.3
CC=N.P -> CCNP | 56.0 ± 0.3 | -21.0 ± 0.3
N=CCBr.P -> N=CC[PH3]Br | 32.0 ± 0.3 | -3.2 ± 0.5
N=CCBr.P -> NC(P)CBr | 35.5 ± 0.4 | -19.0 ± 0.3
N=CCBr.P -> PNCCBr | 54.4 ± 0.3 | -23.6 ± 0.3
CS(=O)(=O)CC=N.P -> CS(=O)(O)(P)CC=N | 65.5 ± 0.6 | 49.0 ± 0.6
CC(=N)[N+](=O)[O-].P -> CC(=N)N1O[PH3]O1 | 28.1 ± 0.5 | -4.2 ± 0.5
CC(=N)[N+](=O)[O-].P -> CC(=N)N(O)OP | 35.5 ± 2.1 | -13.3 ± 0.5
CC(=N)[N+](=O)[O-].P -> CC(=N)N=O.O=[PH3] | 51.2 ± 0.5 | -18.0 ± 0.5
CC(=N)CC#N.P -> CC(N)(P)CC#N | 41.7 ± 0.5 | -16.7 ± 0.5
CC(=N)CC#N.P -> CC(=N)CC(=N)P | 56.0 ± 0.5 | -6.3 ± 0.5
CC(=N)CC#N.P -> CC(CC#N)NP | 58.9 ± 0.5 | -19.6 ± 0.5